Computed reactions and their energies (gas phase, no zero-point energy; products apart; closed-shell steps only)

Reactant: C/C=C/C(C)(C)CF
Product: CC[C@H]1[C@H](F)C1(C)C
Reaction energy: 8.7 ± 0.6 kcal/mol

Reactant: C/C=C/C(C)(C)CF
Product: C=C(C)CF.C=CC
Reaction energy: 26.1 ± 0.6 kcal/mol

Reactant: C/C=C/C(C)(C)CF
Product: CC[C@H]1C[C@]1(C)CF
Reaction energy: 7.0 ± 0.6 kcal/mol

Reactant: C/C=C/C(C)(C)CF
Product: C/C=C/C(C)(F)CC
Reaction energy: -4.3 ± 0.6 kcal/mol

Reactant: C/C=C/C(C)(C)CF
Product: C.CC1=CC1(C)CF
Reaction energy: 49.0 ± 0.6 kcal/mol

---

Reactant: FC1(F)ONP1
Product: N=P.O=C(F)F
Reaction energy: -32.4 ± 0.4 kcal/mol

Reactant: FC1(F)ONP1
Product: [O-][NH+]=[PH]=C(F)F
Reaction energy: 40.7 ± 2.1 kcal/mol

Reactant: FC1(F)ONP1
Product: F.FC1=PNO1
Reaction energy: 14.6 ± 0.4 kcal/mol

Reactant: FC1(F)ONP1
Product: N=PC(O)(F)F
Reaction energy: -48.4 ± 0.4 kcal/mol

---

Reactant: C/N=C(\C)C(C)CCC=O
Product: CN[C@]1(C)OC=CC[C@@H]1C
Reaction energy: -4.4 ± 0.7 kcal/mol

Reactant: C/N=C(\C)C(C)CCC=O
Product: CC1=C(C)N(C)C(O)CC1
Reaction energy: -6.9 ± 0.7 kcal/mol

Reactant: C/N=C(\C)C(C)CCC=O
Product: C/N=C(\C)[C@H]1CC[C@H](O)C1
Reaction energy: -4.8 ± 0.7 kcal/mol

---

Reactant: C#CN/C(N)=C(\N)S
Product: NC1=C(S)[NH2+]C=[C-]N1
Reaction energy: 28.1 ± 0.6 kcal/mol

Reactant: C#CN/C(N)=C(\N)S
Product: C=C=N.N=C=C(N)S
Reaction energy: 23.9 ± 0.6 kcal/mol